[1,5] hydrogen shift, calculated barrier (gas phase, no zero-point energy; closed-shell steps only)

(barrier; kcal/mol)
CNC(=S)/C(N)=C(\O)Cl | C[NH2+]C(=S)/C(N)=C(\[O-])Cl | 17.2 ± 0.7
O/N=C(\CC(O)=[OH+])C1CC1 | O=C(O)C/C(=[NH+]\O)C1CC1 | 24.5 ± 0.7
C/C(S)=C(SC#N)/C(F)=C/O | CC(=S)/C(SC#N)=C(/F)CO | 27.1 ± 0.8
C/C(C=O)=C1/[C@@H](C)C[C@H]1F | CC1=C(/C(C)=C\O)C(F)C1 | 38.3 ± 0.7
C/C=C(/F)C1=C(N)C1 | C=C/C(F)=C1/CC1N | 48.8 ± 0.6
C/C=C(O)\C=C(\C)O | C=C/C(O)=C\C(C)O | 49.9 ± 0.4
C=C(C)/C(Cl)=C(/C)O | C=C(O)C(Cl)=C(C)C | 69.1 ± 0.6
CNCCC#C/N=C/F | CNCC=C=C=NCF | 79.6 ± 0.6
[SiH3]c1cc([SiH3])on1 | [SiH2]=C1C=C([SiH3])NO1 | 87.0 ± 0.5
C=C1CC=C/C1=N\C | C=NC1=CCCC1=C | 91.7 ± 0.6
OCc1ccno1 | O/C=C1\C=CNO1 | 94.7 ± 0.5
COCc1ccno1 | CO/C=C1\C=CNO1 | 95.7 ± 0.6
Sc1cc(CCl)on1 | SC1=C/C(=C\Cl)ON1 | 96.4 ± 0.6
OCCc1cc([SiH3])no1 | OC/C=C1\C=C([SiH3])NO1 | 101.9 ± 0.6
c1cc(C2CO2)on1 | C1=C/C(=C2/CO2)ON1 | 103.9 ± 0.6